Computed barriers and reaction energies (electronic energies, gas phase; products apart; closed-shell steps only; from a machine-learned potential)

reactant: CN=C=C(CN)[CH:1]([NH2:2])[OH:3]
product: CN=C=C(CN)[CH:1]=[O:3].[NH3:2]
bonds: broken C1-N2, O3-H4; formed N2-H4
reaction energy: 16 ± 3 kJ/mol
barrier: 159 ± 3 kJ/mol

reactant: C[N:1]=C=[C:2](CN)[CH:3](N)[OH:4]
product: C[NH:1]C#[C:2]CN.N[CH:3]=[O:4]
bonds: broken C2-C3, O4-H5; formed N1-H5
reaction energy: 67 ± 3 kJ/mol
barrier: 183 ± 3 kJ/mol

reactant: C[N:1]=C=[C:2](CN)[CH:3](O)[NH2:4]
product: C[NH:1]C#[C:2]CN.O[CH:3]=[NH:4]
bonds: broken C2-C3, N4-H5; formed N1-H5
reaction energy: 112 ± 3 kJ/mol
barrier: 211 ± 3 kJ/mol

reactant: C[N:1]=C=[C:2](C(N)O)[CH2:3][NH2:4]
product: C[NH:1]C#[C:2]C(N)O.[CH2:3]=[NH:4]
bonds: broken C2-C3, N4-H5; formed N1-H5
reaction energy: 171 ± 3 kJ/mol
barrier: 234 ± 3 kJ/mol

reactant: CN=C=[C:1](C(O)[NH2:4])[CH2:2][NH2:3]
product: CN=C=[C-:1]C(O)[NH3+:4].[CH2:2]=[NH:3]
bonds: broken C1-C2, N3-H5; formed N4-H5
reaction energy: 307 ± 3 kJ/mol
barrier: 299 ± 3 kJ/mol

reactant: CN=C=[C:1](C(N)O)[CH2:2][NH2:3]
product: CN=C=[CH:1]C(N)O.[CH2:2]=[NH:3]
bonds: broken C1-C2, N3-H4; formed C1-H4
reaction energy: 107 ± 3 kJ/mol
barrier: 302 ± 3 kJ/mol

* * *

reactant: CC(C)(C)/[C:2](C[CH3:3])=N/C#[CH:1]
product: CC(C)(C)[C:2]1(N=C=[CH2:1])C[CH2:3]1
bonds: broken C3-H4; formed C1-H4, C2-C3
reaction energy: 3 ± 3 kJ/mol
barrier: 272 ± 9 kJ/mol

reactant: CC(C)(C)/C(C[CH3:3])=N/[C:2]#[CH:1]
product: CC(C)(C)C1=N[C:2](=[CH2:1])[CH2:3]C1
bonds: broken C3-H4; formed C1-H4, C2-C3
reaction energy: -160 ± 3 kJ/mol
barrier: 318 ± 9 kJ/mol

reactant: C#C/N=[C:1](/C(C)(C)C)[CH2:2][CH3:3]
product: C#C/N=[CH:1]/C(C)(C)C.[CH2:2]=[CH2:3]
bonds: broken C1-C2, C3-H4; formed C1-H4
reaction energy: 125 ± 3 kJ/mol
barrier: 326 ± 9 kJ/mol

reactant: CC(C)(C)/C(=N/C#[CH:1])[CH2:2][CH3:3]
product: CC(C)(C)C(N=C=[CH:1][CH3:3])=[CH2:2]
bonds: broken C2-C3; formed C1-C3
reaction energy: -28 ± 3 kJ/mol
barrier: 335 ± 3 kJ/mol

* * *

reactant: C#CSC1=C[CH2:1]C(C)[N:2]1[OH:3]
product: C#CSC1=[N:2]C(C)[CH:1]=C1.[OH2:3]
bonds: broken C1-H4, N2-O3; formed O3-H4
reaction energy: -125 ± 3 kJ/mol
barrier: 198 ± 9 kJ/mol

reactant: CC1CC=C(SC#[CH:1])[N:2]1[OH:3]
product: CC1CC=C([S+]=C=[CH:1][OH:3])[N-:2]1
bonds: broken N2-O3; formed C1-O3
reaction energy: 8 ± 9 kJ/mol
barrier: 226 ± 3 kJ/mol

reactant: C#CSC1=C[CH2:1][CH:2](C)N1O
product: C#CS/C(C=[CH2:1])=[N+](\O)[CH-:2]C
bonds: broken C1-C2
reaction energy: 165 ± 3 kJ/mol
barrier: 234 ± 3 kJ/mol

reactant: CC1CC=C(S[C:2]#[CH:1])N1[OH:3]
product: CC1CC=C2S[C:2](=[CH2:1])[O:3]N21
bonds: broken O3-H4; formed C1-H4, C2-O3
reaction energy: -115 ± 3 kJ/mol
barrier: 245 ± 3 kJ/mol

* * *

reactant: C[N:1](/C=C(/[SiH3])[NH2:3])[OH:2]
product: C/[N:1]=C/C([SiH3])=[NH:3].[OH2:2]
bonds: broken N1-O2, N3-H4; formed O2-H4
reaction energy: -113 ± 2 kJ/mol
barrier: 88 ± 2 kJ/mol

* * *

reactant: O=[C:3]([CH2:2]C#[N+][O-:1])[OH:4]
product: C(=N[OH:1])=[CH2:2].O=[C:3]=[O:4]
bonds: broken C2-C3, O4-H5; formed O1-H5
reaction energy: 3 ± 2 kJ/mol
barrier: 161 ± 2 kJ/mol

reactant: O=C(O)[CH2:2]C#[N+][O-:1]
product: O=C(O)[CH:2]=C=N[OH:1]
bonds: broken C2-H3; formed O1-H3
reaction energy: 22 ± 2 kJ/mol
barrier: 294 ± 2 kJ/mol

reactant: O=[C:3](O)[CH2:2]C#[N+][O-:1]
product: O=[C:3](O)[O:1]N=C=[CH2:2]
bonds: broken C2-C3; formed O1-C3
reaction energy: 32 ± 2 kJ/mol
barrier: 310 ± 2 kJ/mol

reactant: O=C(O)[CH2:3][C:1]#[N+][O-:2]
product: O=C(O)[CH2:3][O:2][N+]#[C-:1]
bonds: broken C1-C3; formed O2-C3
reaction energy: 112 ± 2 kJ/mol
barrier: 450 ± 2 kJ/mol

* * *

reactant: O[C@H]1CCN[C:2](=[CH2:1])[C@H]1[OH:3]
product: O[C@H]1CCN[C@:2]2([CH3:1])[C@H]1[O:3]2
bonds: broken O3-H4; formed C1-H4, C2-O3
reaction energy: 29 ± 3 kJ/mol
barrier: 152 ± 3 kJ/mol

reactant: O[C@@H:4]1C(=[CH2:1])NCC[C@@H:2]1[OH:3]
product: O/[CH:4]=C(/NCC[CH:2]=[O:3])[CH3:1]
bonds: broken C2-C4, O3-H5; formed C1-H5
reaction energy: 65 ± 3 kJ/mol
barrier: 153 ± 3 kJ/mol

reactant: O[C@H]1CC[NH:2]C(=[CH2:1])[C@H]1O
product: O[C@H]1CC[N:2]=C([CH3:1])[C@H]1O
bonds: broken N2-H3; formed C1-H3
reaction energy: -16 ± 3 kJ/mol
barrier: 246 ± 3 kJ/mol

reactant: O[C@@H]1C(=[CH2:1])[NH:2][CH2:3][CH2:4][C@@H]1O
product: O[C@H](C([CH3:1])=[NH:2])[C@@H](O)[CH:4]=[CH2:3]
bonds: broken N2-C3, C4-H5; formed C1-H5
reaction energy: 52 ± 3 kJ/mol
barrier: 305 ± 3 kJ/mol

reactant: C=C1[C@@H](O)[C@@H](O)[CH2:3][CH2:2][NH:1]1
product: C=C([C@@H](O)[C@@H](O)[CH:3]=[CH2:2])[NH2:1]
bonds: broken N1-C2, C3-H4; formed N1-H4
reaction energy: 58 ± 3 kJ/mol
barrier: 326 ± 3 kJ/mol

reactant: C=C1NCC[C@H:1]([OH:2])[C@@H:3]1O
product: C=C(NCC[CH:1]=[O:2])[CH2:3]O
bonds: broken C1-C3, O2-H4; formed C3-H4
reaction energy: 53 ± 3 kJ/mol
barrier: 427 ± 3 kJ/mol

* * *

reactant: CC=[C:1]=C(C(C)N)[SH:2]
product: C/C=[CH:1]\C(C(C)N)=[S:2]
bonds: broken S2-H3; formed C1-H3
reaction energy: -58 ± 2 kJ/mol
barrier: 197 ± 2 kJ/mol

reactant: C[CH:1]=C=[C:2](S)[CH:3](C)[NH2:4]
product: C[CH2:1]C#[C:2]S.C[CH:3]=[NH:4]
bonds: broken C2-C3, N4-H5; formed C1-H5
reaction energy: 91 ± 2 kJ/mol
barrier: 217 ± 3 kJ/mol

reactant: CC(N)C(=[C:2]=[CH:1]C)[SH:3]
product: CC(N)C1=[C:2]([CH2:1]C)[S:3]1
bonds: broken S3-H4; formed C1-H4, C2-S3
reaction energy: 45 ± 2 kJ/mol
barrier: 228 ± 2 kJ/mol

reactant: CC=[C:1]=[C:2](S)C(C)[NH2:3]
product: C/C=[CH:1]\[C@@:2]1(S)[C@H](C)[NH:3]1
bonds: broken N3-H4; formed C1-H4, C2-N3
reaction energy: 4 ± 2 kJ/mol
barrier: 230 ± 9 kJ/mol

reactant: CC(N)[C:2](=C=C[CH3:1])[SH:3]
product: CC(N)[C:2]#CC=[CH2:1].[SH2:3]
bonds: broken C1-H4, C2-S3; formed S3-H4
reaction energy: 92 ± 2 kJ/mol
barrier: 272 ± 3 kJ/mol

reactant: CC=C=C(S)[CH:1]([CH3:2])[NH2:3]
product: CC=C=C(S)[CH:1]=[CH2:2].[NH3:3]
bonds: broken C1-N3, C2-H4; formed N3-H4
reaction energy: 65 ± 2 kJ/mol
barrier: 307 ± 2 kJ/mol

* * *

reactant: [SiH3]/[N:2]=C/C#C[OH:1]
product: [SiH3][NH:2]C=C=C=[O:1]
bonds: broken O1-H3; formed N2-H3
reaction energy: -131 ± 2 kJ/mol
barrier: 137 ± 2 kJ/mol

reactant: [SiH3]/N=C/[C:2]#C[OH:1]
product: [SiH3]/N=C/[CH:2]=C=[O:1]
bonds: broken O1-H3; formed C2-H3
reaction energy: -150 ± 2 kJ/mol
barrier: 255 ± 2 kJ/mol

reactant: O[C:1]#C/[CH:2]=N/[SiH3]
product: O[CH:1]=C=[C:2]=N[SiH3]
bonds: broken C2-H3; formed C1-H3
reaction energy: -63 ± 2 kJ/mol
barrier: 315 ± 2 kJ/mol